Computed reactions, easiest found (gas phase, no zero-point energy; products apart; ±0.6 kcal/mol)

From C#CC(F)(CC)NC
→ C#C/C(CC)=N\C.F: barrier 36.5 kcal/mol   reaction energy 9.0 kcal/mol  (loss of hydrogen fluoride)
→ C=C=C(F)CC.C=N: barrier 49.1 kcal/mol   reaction energy 23.6 kcal/mol
→ C=C.C=C=C(F)NC: barrier 62.5 kcal/mol   reaction energy 31.7 kcal/mol  (loss of ethylene)
→ C#C.CC/C(F)=N/C: barrier 67.7 kcal/mol   reaction energy 15.7 kcal/mol  (loss of acetylene)
→ C#C/C(F)=N\C.CC: barrier 110.1 kcal/mol   reaction energy 18.7 kcal/mol  (loss of ethane)